Loss of water, calculated (gas phase, electronic energies; products apart; closed-shell steps only; ±0.4 kcal/mol)

(barrier, reaction energy; kcal/mol)
N#C/C(=N/C(N)O)C(=O)F>>N#C/C(=N/C=N)C(=O)F.O  58.3  14.5
C#CC(C)(O)/C(C)=C\O>>C#C/C(C)=C(/C)C=O.O  33.1  -0.5
C[C@@H](ON)[C@@H](N)O>>CC(C=N)ON.O  55.7  15.8
CCC(O)C(O)=C=C(C)O>>CCC(O)C#CC(C)=O.O  42.2  8.0
CCC(O)C(O)=C=C(C)O>>CC#CC(=O)C(O)CC.O  41.0  2.9
CN(/C=C/O)C(=O)CF>>C#CN(C)C(=O)CF.O  76.4  31.5